Calculated reaction energies (electronic energies, gas phase; products apart; ±1.2 kJ/mol)

C=C(C=O)CCO
- C=C1CCOC1O: ΔE = -5 kJ/mol
- C=C(C)C=O.C=O: ΔE = 78 kJ/mol
- O=CC1CCOC1: ΔE = -13 kJ/mol
- CC1(C=O)CCO1: ΔE = 43 kJ/mol
- O/C=C1\CCOC1: ΔE = 19 kJ/mol